Easiest reactions found, calculated (electronic energies, gas phase; relative to separate molecules; products apart, ions in contact; closed-shell steps only; from a machine-learned potential)

**CC1=CPOO1.NC(F)C(=O)Cl**
→ CC1=CP(O[C@H](Cl)[C@@H](N)F)OO1: Ea = 85 ± 4 kJ/mol, ΔE -141 ± 4 kJ/mol

* * *

**COC1=C[C@H](SC)[C@@H]1C**
→ C/C=C(\C=C\SC)OC: Ea = 136 ± 3 kJ/mol, ΔE -27 ± 3 kJ/mol
→ C=S.CO[C@H]1C=C[C@@H]1C: Ea = 229 ± 3 kJ/mol, ΔE 148 ± 3 kJ/mol

* * *

**C1=NCC2CC2=C1**
→ C=C1C=CN2CC12: Ea = 88 ± 2 kJ/mol, ΔE -62 ± 2 kJ/mol
→ C=N/C=C\C1=CC1: Ea = 167 ± 2 kJ/mol, ΔE 89 ± 2 kJ/mol
→ C1=CC2=C(CN1)C2: Ea = 258 ± 2 kJ/mol, ΔE 64 ± 2 kJ/mol
→ C1=CC2=CC2CN1: Ea = 261 ± 2 kJ/mol, ΔE 38 ± 2 kJ/mol
→ C1=CC=NCC=C1: Ea = 291 ± 4 kJ/mol, ΔE -139 ± 2 kJ/mol

* * *

**FC(F)C1=CN1**
→ F.F/C=C1C=N\1: Ea = 207 ± 2 kJ/mol, ΔE -12 ± 2 kJ/mol
→ FC(F)=C1C=N1.[H][H]: Ea = 266 ± 2 kJ/mol, ΔE 92 ± 2 kJ/mol

* * *

**CC(C)(C)C(C)(C)BO**
→ BO.C=C(C)C(C)(C)C: Ea = 187 ± 3 kJ/mol, ΔE 116 ± 3 kJ/mol
→ CBO.CC(C)=C(C)C: Ea = 221 ± 3 kJ/mol, ΔE 64 ± 3 kJ/mol
→ CC(C)C(C)(C)CBO: Ea = 387 ± 3 kJ/mol, ΔE -10 ± 3 kJ/mol

* * *

**CN[C@H](N)S[C@H](N)C(C)C**
→ CC(C)C([NH3+])[S-].CNC=N: Ea = 88 ± 3 kJ/mol, ΔE 128 ± 3 kJ/mol
→ CC(C)C(N)[S-].CNC=[NH2+]: Ea = 126 ± 3 kJ/mol, ΔE 47 ± 3 kJ/mol
→ CC(C)C(N)S.CNC=N: Ea = 230 ± 3 kJ/mol, ΔE 38 ± 3 kJ/mol

* * *

**C=CN(C=C)CS**
→ C=C/[N+](=C/C)C[S-]: Ea = 117 ± 2 kJ/mol, ΔE 98 ± 2 kJ/mol
→ C=CNC=C.C=S: Ea = 181 ± 2 kJ/mol, ΔE 103 ± 2 kJ/mol
→ C=C/[N+](=C\C)C[S-]: Ea = 182 ± 2 kJ/mol, ΔE 106 ± 2 kJ/mol
→ C=CN1CCSC1: Ea = 278 ± 9 kJ/mol, ΔE -48 ± 2 kJ/mol
→ SC[N+]1=CCC[CH-]1: Ea = 297 ± 3 kJ/mol, ΔE 86 ± 2 kJ/mol

* * *

**C=CN(CC)CC(C)N**
→ C/C=N\CC.C=C(C)N: Ea = 270 ± 3 kJ/mol, ΔE 49 ± 3 kJ/mol
→ C=CN(/C=C/C)CC.N: Ea = 301 ± 3 kJ/mol, ΔE 42 ± 3 kJ/mol
→ C=CN(C)CC.CC=N: Ea = 318 ± 9 kJ/mol, ΔE 79 ± 3 kJ/mol
→ C/C=N/CC.CC(C)=N: Ea = 358 ± 3 kJ/mol, ΔE 18 ± 3 kJ/mol
→ C.C=CN(CC)CC=N: Ea = 369 ± 9 kJ/mol, ΔE 73 ± 3 kJ/mol

* * *

**CSC(=S)C1=NSCC1SC**
→ C=[S+]C1CSN/C1=C(/[S-])SC: Ea = 199 ± 3 kJ/mol, ΔE 198 ± 3 kJ/mol
→ CS.CSC(=S)c1ccsn1: Ea = 254 ± 9 kJ/mol, ΔE 33 ± 3 kJ/mol
→ CSC(=S)/C(N=S)=C(/C)SC: Ea = 327 ± 3 kJ/mol, ΔE 169 ± 9 kJ/mol

* * *

**C=C(C)C(O)=S.C=C(N)BCN**
→ C=C(N)B(CN)CC(C)C(O)=S: Ea = 45 ± 4 kJ/mol, ΔE -125 ± 4 kJ/mol
→ C=C(C)C(O)(S)CC(=N)BCN: Ea = 147 ± 4 kJ/mol, ΔE 20 ± 4 kJ/mol

* * *

**CC(P)/C(=C\Cl)C(=O)N=O**
→ CC1P[NH+]([O-])C(=O)/C1=C/Cl: Ea = 97 ± 9 kJ/mol, ΔE -59 ± 9 kJ/mol

* * *

**CCC1(C)C=C(CS)S1**
→ CC/C(C)=C\C(=S)CS: Ea = 111 ± 3 kJ/mol, ΔE -13 ± 3 kJ/mol
→ CC/C(C)=C/C(=S)CS: Ea = 120 ± 3 kJ/mol, ΔE -12 ± 3 kJ/mol
→ CC[C@]1(C)C[C@@]2(CS2)S1: Ea = 195 ± 3 kJ/mol, ΔE -14 ± 3 kJ/mol
→ C=C.CC1=CC(CS)S1: Ea = 267 ± 3 kJ/mol, ΔE 112 ± 3 kJ/mol